Isomers by computed energy, kcal/mol (gas phase, no zero-point energy; best shapes found; machine-learned potential, ±0.7 kcal/mol)

isomer,energy
CSC(C)(Br)C=S,0.0
CS[C@@H]1S[C@]1(C)Br,0.1
CS/C(S)=C(/C)Br,0.4
C=C(Br)C(S)SC,4.7

isomer,energy
CCCc1cc(S)nn1N,0.0
CCC/C(=C/C(N)=S)N=N,5.5
CCCc1cc(=S)[nH]n1N,8.7
CCC/C(=N\N)C1SC1=N,22.1
CCC/C(=C/C(=N)S)N=N,22.5